Calculated reaction path (electronic energies, gas phase; from a machine-learned potential, ±0.6 kcal/mol)

C=C(CN)OC(O)CC → CC(=O)CN.CCC=O

Start (Å)
C -0.40 -0.97 1.74
C 0.63 -0.59 0.99
C 2.08 -0.79 1.35
N 2.23 -1.64 2.52
O 0.57 0.05 -0.22
C -0.70 0.49 -0.65
O -1.15 1.56 0.13
C -0.56 0.96 -2.07
C -1.88 1.40 -2.67
H -0.19 -1.44 2.68
H -1.43 -0.83 1.46
H 2.58 -1.16 0.45
H 2.50 0.19 1.57
H 2.03 -2.60 2.29
H 3.19 -1.61 2.84
H -1.40 -0.35 -0.59
H -1.22 1.27 1.04
H -0.12 0.14 -2.65
H 0.16 1.78 -2.07
H -1.76 1.70 -3.71
H -2.29 2.24 -2.11
H -2.61 0.59 -2.64

Saddle point (Å), 32.2 kcal/mol above the start
C -0.46 -0.89 1.73
C 0.59 -0.86 0.80
C 2.04 -0.79 1.22
N 2.27 -1.37 2.54
O 0.38 -0.69 -0.44
C -1.04 0.35 -0.73
O -1.20 1.08 0.31
C -0.58 1.01 -2.00
C -1.74 1.79 -2.61
H -0.20 -0.99 2.77
H -1.37 -1.40 1.41
H 2.62 -1.23 0.41
H 2.30 0.27 1.26
H 2.17 -2.38 2.51
H 3.21 -1.18 2.85
H -1.74 -0.49 -0.88
H -0.91 0.29 1.28
H -0.23 0.24 -2.68
H 0.24 1.67 -1.75
H -1.44 2.26 -3.54
H -2.09 2.56 -1.93
H -2.58 1.13 -2.83

Product (Å), -3.3 kcal/mol from the start
C -0.56 -1.71 1.80
C 0.41 -1.36 0.72
C 1.70 -0.67 1.12
N 2.19 -1.10 2.42
O 0.16 -1.54 -0.46
C -1.14 1.16 -0.53
O -0.70 1.57 0.52
C -0.47 1.35 -1.86
C -1.45 1.87 -2.91
H -0.11 -2.40 2.51
H -1.46 -2.14 1.36
H 2.40 -0.80 0.29
H 1.44 0.39 1.17
H 2.70 -1.97 2.35
H 2.84 -0.42 2.79
H -2.09 0.61 -0.56
H -0.81 -0.80 2.36
H -0.10 0.36 -2.15
H 0.38 2.01 -1.73
H -0.97 1.92 -3.88
H -1.81 2.86 -2.66
H -2.31 1.21 -3.00

Changing bonds at start, saddle and product (Å; atoms numbered as listed): O5-C6 1.42, 1.78, 3.00; O7-H17 0.96, 1.29, 3.00; C1-H17 2.48, 1.34, 1.09


CNN(C)C1(C)C=NO1 → CNN(C)/C(C)=C/N=O (ring opening)

Start (Å)
C -1.59 1.05 -0.97
N -0.17 0.95 -1.31
N 0.54 -0.10 -0.67
C 0.30 -1.35 -1.37
C 0.44 -0.17 0.74
C 0.71 1.15 1.43
C 1.06 -1.37 1.39
N -0.04 -1.80 1.89
O -0.84 -0.76 1.31
H -2.10 0.14 -1.29
H -2.00 1.88 -1.54
H -1.80 1.20 0.09
H 0.31 1.81 -1.10
H -0.72 -1.73 -1.24
H 1.00 -2.11 -1.01
H 0.49 -1.18 -2.43
H 1.71 1.50 1.17
H 0.65 1.01 2.51
H -0.01 1.90 1.14
H 2.05 -1.78 1.52

Saddle point (Å), 14.4 kcal/mol above the start
C -1.52 1.19 -1.29
N -0.07 0.96 -1.30
N 0.25 -0.20 -0.56
C 0.22 -1.41 -1.37
C 0.53 -0.19 0.73
C 0.56 1.13 1.44
C 1.12 -1.37 1.35
N 0.46 -1.70 2.43
O -0.66 -1.01 2.43
H -2.01 0.41 -1.86
H -1.70 2.15 -1.78
H -1.94 1.21 -0.28
H 0.40 1.73 -0.85
H -0.68 -1.40 -1.98
H 0.20 -2.27 -0.70
H 1.09 -1.45 -2.02
H 1.38 1.74 1.04
H 0.73 0.95 2.49
H -0.37 1.68 1.33
H 2.01 -1.89 1.01

Product (Å), 2.1 kcal/mol from the start
C -1.81 0.90 -1.22
N -0.36 0.94 -1.37
N 0.28 -0.12 -0.69
C 0.58 -1.27 -1.51
C 0.49 -0.12 0.65
C 0.19 1.12 1.43
C 1.00 -1.26 1.25
N 1.33 -1.44 2.58
O 1.36 -0.43 3.30
H -2.19 0.00 -1.70
H -2.22 1.77 -1.73
H -2.14 0.90 -0.18
H 0.03 1.81 -1.05
H 0.42 -0.98 -2.54
H -0.06 -2.12 -1.26
H 1.62 -1.57 -1.37
H 1.11 1.63 1.69
H -0.28 0.85 2.38
H -0.46 1.80 0.89
H 1.11 -2.18 0.69

Bond lengths, start to saddle to product (Å; atoms in order): C5-O9 1.52, 2.23, 2.81


[O-]c1n[s+]oc1O → O=c1osnc1O ([1,4] hydrogen shift)

Start (Å)
O -1.13 0.78 -1.09
C -0.11 0.54 -0.34
O 0.83 1.38 -0.17
S 1.97 0.57 0.94
N 1.11 -0.77 1.08
O -0.95 -1.56 0.19
C -0.03 -0.76 0.36
H -1.65 -0.06 -1.01

Saddle point (Å), 3.6 kcal/mol above the start
O -1.15 0.71 -1.08
C -0.11 0.61 -0.37
O 0.85 1.43 -0.18
S 1.95 0.57 0.93
N 1.06 -0.78 1.05
O -1.04 -1.39 0.05
C -0.03 -0.68 0.32
H -1.50 -0.34 -0.76

Product (Å), -22.1 kcal/mol from the start
O -1.04 1.07 -1.19
C -0.14 0.73 -0.46
O 0.94 1.48 -0.16
S 1.95 0.63 0.90
N 1.01 -0.71 0.99
O -0.99 -1.46 0.11
C -0.03 -0.55 0.26
H -1.65 -1.08 -0.49

Bond lengths, start to saddle to product (Å; atoms in order): O1-H8 0.99, 1.16, 2.34; O6-H8 2.05, 1.41, 0.97